Easiest reactions found, calculated (electronic energies, gas phase; reactants and products apart)

{
 "reactant": "ClC#CC1NO1.O=C=NCBO",
 "reactions_kj_mol": [
  {
   "product": "O=C=NCB(O)/C(=C/Cl)C1NO1",
   "reaction_energy": -248,
   "barrier": 90,
   "error": 4,
   "type": "addition"
  },
  {
   "product": "NC(C#CCl)OB(O)CN=C=O",
   "reaction_energy": -432,
   "barrier": 179,
   "error": 9
  }
 ]
}

{
 "reactant": "CN(C[SiH3])OC=O",
 "reactions_kj_mol": [
  {
   "product": "C=NC.O=CO[SiH3]",
   "reaction_energy": -180,
   "barrier": 132,
   "error": 2
  },
  {
   "product": "C/N=C/[SiH3].O=CO",
   "reaction_energy": -89,
   "barrier": 147,
   "error": 2,
   "type": "loss of formic acid"
  },
  {
   "product": "C=NC[SiH3].O=CO",
   "reaction_energy": -90,
   "barrier": 167,
   "error": 2,
   "type": "loss of formic acid"
  },
  {
   "product": "CN1C[SiH2]OCO1",
   "reaction_energy": -113,
   "barrier": 184,
   "error": 2
  }
 ]
}

{
 "reactant": "C[C@@H]1[C@H](S)OP[C@H]1C",
 "reactions_kj_mol": [
  {
   "product": "C[C@H](C=S)[C@H](C)PO",
   "reaction_energy": 46,
   "barrier": 155,
   "error": 2
  },
  {
   "product": "CCC(C)POC=S",
   "reaction_energy": 37,
   "barrier": 318,
   "error": 2
  },
  {
   "product": "CC(=P)[C@H](C)[C@@H](O)S",
   "reaction_energy": 110,
   "barrier": 329,
   "error": 2
  }
 ]
}